Easiest reactions found, calculated (electronic energies, gas phase; ±0.6 kcal/mol)

reaction, barrier, reaction energy (kcal/mol)
CC(=O)/C=C(/[O-])COc1ccccc1>>C=C([O-])[C@@H](C(C)=O)[C@H]1C=CC=CC1=O,52.9,+24.1